Isomers, calculated energies in kJ/mol (electronic energies, gas phase; best shapes found; from a machine-learned potential, ±3 kJ/mol)

isomer,energy
COCNC(=O)C(N)CCO,0
COCN/C(O)=C(\N)CCO,86
COCN[C@]1(O)N[C@H]1CCO,157

isomer,energy
C[C@H]1C[C@@H](N)C(=O)N1C,0
CN1CCCC(N)C1=O,13
C=CCC(N)C(=O)NC,67
CNC(=O)[C@]1(N)C[C@H]1C,78
C=CCC(N)/C(O)=N\C,148
C=CC[C@H]1N[C@]1(O)NC,228

isomer,energy
N/N=C/CC/C=C\NS,0
N/N=C1/CCC1CNS,34
N=N[C@H]1CC[C@H]1CNS,57

isomer,energy
C[C@]1(F)C[SiH2][C@](C)(N)S1,0
C=C(N)[SiH2]CC(C)(F)S,55
C/C(F)=C/[SiH2]C(C)(N)S,58
C=C(F)C[SiH2]C(C)(N)S,75

isomer,energy
CC1=CNCOC1C#N,0
C=N/C=C(/C)C(O)C#N,36
CC1=CN2COC1C2=N,97
C=C=CNCOC=C=N,277

isomer,energy
C[SiH2]CC(=S)C#CN,0
N/C=C1\SC12C[SiH2]C2,9
N=C=CC1(S)C[SiH2]C1,13
NC#CC1(S)C[SiH2]C1,67
N[C]C1SC12C[SiH2]C2,91